Calculated reactions (gas phase, no zero-point energy; reactants and products apart; closed-shell steps only; from a machine-learned potential)

reactant: C[C@@:1]12C(=O)C[C@@H](C[NH:2]1)C[NH:3]2
product: C[C:1]1=[N:3]CC(C[NH2:2])CC1=O
bonds: broken C1–N2, N3–H4; formed N2–H4
barrier: 240 ± 3 kJ/mol
reaction energy: 19 ± 3 kJ/mol

reactant: C[C@]12NC[C@H](C[NH:1]1)C[C:2]2=[O:3]
product: C[C@]12NC[C@@H]3C[N:1]1[C@@:2]2([OH:3])C3
bonds: broken N1–H4; formed N1–C2, O3–H4
barrier: 245 ± 3 kJ/mol
reaction energy: 72 ± 3 kJ/mol

reactant: C[C@@:1]12NC[C@@H](CC1=[O:4])[CH2:3][NH:2]2
product: C[C:1]1=C([OH:4])CC([CH:3]=[NH:2])CN1
bonds: broken C1–N2, C3–H5; formed O4–H5
barrier: 362 ± 9 kJ/mol
reaction energy: 67 ± 3 kJ/mol

reactant: C[C@@:1]12NC[C@@H](C[C:4]1=[O:5])[CH2:3][NH:2]2
product: C[C@:1]12NC[C@H]([CH:3]=[NH:2])C[C@H:4]1[O:5]2
bonds: broken C1–N2, C3–H6; formed C1–O5, C4–H6
barrier: 410 ± 3 kJ/mol
reaction energy: 101 ± 3 kJ/mol

reactant: C[C@]12NC[C@H:1](CC1=O)[CH2:2][NH:3]2
product: CC1([N:3]=[CH2:2])NC[CH2:1]CC1=O
bonds: broken C1–C2, N3–H4; formed C1–H4
barrier: 498 ± 3 kJ/mol
reaction energy: 59 ± 3 kJ/mol

reactant: CC([NH2:1])=[C:2]=C=CBO
product: CC(=[NH:1])[CH:2]=C=CBO
bonds: broken N1–H3; formed C2–H3
barrier: 201 ± 2 kJ/mol
reaction energy: -41 ± 2 kJ/mol

reactant: NC(=C=C=[CH:2]BO)[CH3:1]
product: NC(C#C[CH2:2]BO)=[CH2:1]
bonds: broken C1–H3; formed C2–H3
barrier: 249 ± 2 kJ/mol
reaction energy: 4 ± 2 kJ/mol

reactant: C/[N:1]=[C:2](\F)CO.O=N/[CH:4]=C/[CH3:3]
product: C[NH:1][C@@:2](F)(CO)[C@H:4](C=[CH2:3])N=O
bonds: broken C3–H5; formed N1–H5, C2–C4
barrier: 153 ± 3 kJ/mol
reaction energy: -19 ± 3 kJ/mol

reactant: C/[CH:3]=[CH:4]/N=O.OC/[C:2](F)=N/[CH3:1]
product: C[C@@H:3]([C@@:2](F)(CO)N=[CH2:1])[CH2:4]N=O
bonds: broken C1–H5; formed C2–C3, H5–C4
barrier: 162 ± 3 kJ/mol
reaction energy: -62 ± 3 kJ/mol

reactant: C/[CH:2]=C/N=[O:3].OC/C(F)=N/[CH3:1]
product: C[CH2:2]/C=N\[O:3][CH2:1]/N=C(\F)CO
bonds: broken C1–H4; formed C1–O3, H4–C2
barrier: 206 ± 9 kJ/mol
reaction energy: -118 ± 3 kJ/mol

reactant: C=C[P:4]1CC1C.O=C(F)[N:1]1[CH2:2][S:3]1
product: C=C[P:4]1(=[S:3])CC1C.O=C(F)[N:1]=[CH2:2]
bonds: broken N1–S3, C2–S3; formed S3–P4
barrier: 125 ± 9 kJ/mol
reaction energy: -119 ± 4 kJ/mol

reactant: CC1CP1[CH:4]=[CH2:3].O=C(F)[N:1]1C[S:2]1
product: C[C@H]1CP1[C@@H:4]1[N:1](C(=O)F)C[S:2][CH2:3]1
bonds: broken N1–S2; formed N1–C4, S2–C3
barrier: 170 ± 9 kJ/mol
reaction energy: -246 ± 4 kJ/mol

reactant: C=C[P:3]1C[CH:4]1C.O=[C:1](F)[N:2]1CS1
product: C=C[P:3](C[CH:4](C)[C:1](=O)F)[N:2]1CS1
bonds: broken C1–N2, P3–C4; formed C1–C4, N2–P3
barrier: 216 ± 4 kJ/mol
reaction energy: -132 ± 4 kJ/mol

reactant: C=C[P:3]1C(C)[CH2:4]1.O=C(F)[N:1]1C[S:2]1
product: C=C[P:3]1C(C)[CH2:4][N:1](C(=O)F)C[S:2]1
bonds: broken N1–S2, P3–C4; formed N1–C4, S2–P3
barrier: 256 ± 9 kJ/mol
reaction energy: -309 ± 4 kJ/mol

reactant: CC/[N:1]=C(\C)[CH:2]1[CH2:3][CH2:4]1
product: CC[NH:1]/C(C)=[CH:2]\[CH:4]=[CH2:3]
bonds: broken C2–C3, C4–H5; formed N1–H5
barrier: 248 ± 9 kJ/mol
reaction energy: -23 ± 2 kJ/mol

reactant: CC/N=C(\C)[CH:1]1[CH2:2][CH2:3]1
product: CC/N=C(C)/[CH:1]=[CH:3]/[CH3:2]
bonds: broken C1–C2, C3–H4; formed C2–H4
barrier: 265 ± 9 kJ/mol
reaction energy: -38 ± 2 kJ/mol

reactant: CC/[N:1]=C(\C)[CH:2]1CC1
product: CC[NH:1]C(C)=[C:2]1CC1
bonds: broken C2–H3; formed N1–H3
barrier: 280 ± 2 kJ/mol
reaction energy: 57 ± 2 kJ/mol

reactant: CC/N=C(\C)[CH:1]1[CH2:2][CH2:3]1
product: CC/N=C(\C)[C:1]([CH3:2])=[CH2:3]
bonds: broken C1–H4, C2–C3; formed C2–H4
barrier: 310 ± 9 kJ/mol
reaction energy: -39 ± 2 kJ/mol

reactant: C1CC1/C(=N/[CH2:2][CH3:1])[CH3:3]
product: C1CC1C(N=[CH2:2])=[CH2:3].[CH4:1]
bonds: broken C1–C2, C3–H4; formed C1–H4
barrier: 327 ± 2 kJ/mol
reaction energy: 102 ± 2 kJ/mol

reactant: CC1C(=O)[CH2:2]N=NC1=[CH2:1]
product: CC1C(=O)[CH:2]=NN=C1[CH3:1]
bonds: broken C2–H3; formed C1–H3
barrier: 223 ± 3 kJ/mol
reaction energy: -39 ± 3 kJ/mol

reactant: C=C1N=[N:1][CH2:2]C(=O)C1C
product: C=C1N=[NH+:1][CH:2]=C([O-])C1C
bonds: broken C2–H3; formed N1–H3
barrier: 234 ± 3 kJ/mol
reaction energy: 0 ± 3 kJ/mol

reactant: C=[C:1]1N=N[CH2:2][C:3](=O)[CH:4]1C
product: C=[C:1]=NN=[CH2:2].C[CH:4]=[C:3]=O
bonds: broken C1–C4, C2–C3
barrier: 303 ± 3 kJ/mol
reaction energy: 206 ± 3 kJ/mol

reactant: CC1C(=[CH2:1])N=N[CH2:2][C:3]1=O
product: CC1/C(=N/N=[CH2:2])[CH2:1][C:3]1=O
bonds: broken C2–C3; formed C1–C3
barrier: 414 ± 3 kJ/mol
reaction energy: 41 ± 3 kJ/mol

reactant: C/[N:1]=C(\NCO)[NH2:2]
product: C[NH:1]C(NCO)=[NH:2]
bonds: broken N2–H3; formed N1–H3
barrier: 180 ± 2 kJ/mol
reaction energy: -23 ± 2 kJ/mol

reactant: C/N=C(/N)[NH:1][CH2:2][OH:3]
product: CN=C(N)[NH2:1].[CH2:2]=[O:3]
bonds: broken N1–C2, O3–H4; formed N1–H4
barrier: 206 ± 2 kJ/mol
reaction energy: 58 ± 2 kJ/mol

reactant: C/N=C(/[NH2:1])[NH:2]CO
product: C/N=C(/[NH3+:1])[N-:2]CO
bonds: broken N2–H3; formed N1–H3
barrier: 210 ± 2 kJ/mol
reaction energy: 135 ± 2 kJ/mol

reactant: CO[C@@H]1C(=S)[CH2:1][N:2]2[C@@H]1[NH:3]2
product: CO[C@@H]1C(=S)[CH:1]=[N:2][C@@H]1[NH2:3]
bonds: broken C1–H4, N2–N3; formed N3–H4
barrier: 212 ± 3 kJ/mol
reaction energy: -152 ± 3 kJ/mol

reactant: CCCC[O:1][NH:2][CH2:3]C=N
product: CCCC[OH:1].N=C[CH:3]=[NH:2]
bonds: broken O1–N2, C3–H4; formed O1–H4
barrier: 239 ± 3 kJ/mol
reaction energy: -86 ± 3 kJ/mol

reactant: CC[CH2:1][CH2:2][O:3]NCC=N
product: CC[CH:1]=[CH2:2].N=CCN[OH:3]
bonds: broken C1–H4, C2–O3; formed O3–H4
barrier: 279 ± 3 kJ/mol
reaction energy: 68 ± 3 kJ/mol

reactant: CCC[CH2:1]ONC[CH:2]=[NH:3]
product: CCC[C@H:1]1ONC[C@@H:2]1[NH2:3]
bonds: broken C1–H4; formed C1–C2, N3–H4
barrier: 366 ± 3 kJ/mol
reaction energy: -58 ± 3 kJ/mol

reactant: C[C:1]1(C)[CH2:2][CH:3](CN)[CH2:4]1
product: C[C:1](C)=[CH2:4].NC[CH:3]=[CH2:2]
bonds: broken C1–C2, C3–C4
barrier: 292 ± 9 kJ/mol
reaction energy: 90 ± 2 kJ/mol

reactant: C[C:2]1([CH3:1])CC(CN)[CH2:3]1
product: C[C:2](CC(CN)[CH3:3])=[CH2:1]
bonds: broken C1–H4, C2–C3; formed C3–H4
barrier: 398 ± 2 kJ/mol
reaction energy: -12 ± 2 kJ/mol

reactant: CC/[CH:1]=C(/C1=C([SiH2]C)S1)[OH:2]
product: CC[CH2:1]C(C1=C([SiH2]C)S1)=[O:2]
bonds: broken O2–H3; formed C1–H3
barrier: 281 ± 3 kJ/mol
reaction energy: -24 ± 3 kJ/mol

reactant: C[SiH2][C:3]1=C(/C(O)=[CH:2]/C[CH3:1])S1
product: C[SiH2][CH:3]1S/C1=C(\O)[CH:2]1C[CH2:1]1
bonds: broken C1–H4; formed C1–C2, C3–H4
barrier: 285 ± 3 kJ/mol
reaction energy: -19 ± 3 kJ/mol

reactant: C[SiH2]C1=C(/C(=C/[CH2:2][CH3:1])[OH:3])S1
product: C[SiH2]C1=C(C(C=[CH2:2])=[O:3])S1.[CH4:1]
bonds: broken C1–C2, O3–H4; formed C1–H4
barrier: 289 ± 3 kJ/mol
reaction energy: 64 ± 3 kJ/mol

reactant: C=C(C)C1=N[CH2:1]C(C)[CH:2]=C1F
product: C=C(C)C1=C(F)[CH2:2]C(C)[CH:1]=N1
bonds: broken C1–H3; formed C2–H3
barrier: 190 ± 3 kJ/mol
reaction energy: -2 ± 3 kJ/mol

reactant: C=C(C)C1=N[CH2:1][CH:2](C)C=C1F
product: C=C(C)/C(N=[CH2:1])=C(F)/C=[CH:2]/C
bonds: broken C1–C2
barrier: 199 ± 3 kJ/mol
reaction energy: 90 ± 3 kJ/mol

reactant: CC1CN=C([C:2](C)=[CH2:1])[C:4](F)=[CH:3]1
product: C[C@H]1CN=C2[C@@:2]3(C)[CH2:1][C@@H:3]1[C@@:4]23F
bonds: formed C1–C3, C2–C4
barrier: 402 ± 9 kJ/mol
reaction energy: 229 ± 3 kJ/mol